Calculated reactions, lowest barriers found (gas phase, no zero-point energy; products apart; closed-shell steps only)

COC(=O)[C@@H]1C(=O)NC(=O)[C@@H]1OC(F)(F)F
1. COC(=O)[C@@H]1C(O)=NC(=O)[C@@H]1OC(F)(F)F; barrier 57 ± 1 kcal/mol, ΔE 16 ± 1 kcal/mol  ([1,3] hydrogen shift)
2. COC(=O)C(COC(F)(F)F)C(=O)N=C=O; barrier 112 ± 1 kcal/mol, ΔE 13 ± 1 kcal/mol

C#CC[C@@H]1C(=O)NC(=O)[C@H]1B(O)O
1. C#CC[C@@H]1C(=O)N=C(O)[C@H]1B(O)O; barrier 60 ± 1 kcal/mol, ΔE 20 ± 1 kcal/mol  ([1,3] hydrogen shift)
2. O=C1NC2=C(CC=CO2)C1B(O)O; barrier 101 ± 1 kcal/mol, ΔE -2 ± 1 kcal/mol
3. C#CCCC(B(O)O)C(=O)N=C=O; barrier 115 ± 1 kcal/mol, ΔE 25 ± 1 kcal/mol

CC(=O)[C@@H]1C(=O)NC(=O)[C@H]1CF
1. CC(=O)[C@@H]1C(=O)N=C(O)[C@H]1CF; barrier 57 ± 1 kcal/mol, ΔE 16 ± 1 kcal/mol  ([1,3] hydrogen shift)
2. CC(=O)[C@@H]1C(O)=NC(=O)[C@H]1CF; barrier 60 ± 1 kcal/mol, ΔE 18 ± 1 kcal/mol  ([1,3] hydrogen shift)
3. CC(=O)C(C(N)=O)C(=C=O)CF; barrier 85 ± 1 kcal/mol, ΔE 34 ± 1 kcal/mol
4. CC(=O)C1C(=O)NC(O)=C1CF; barrier 86 ± 1 kcal/mol, ΔE 23 ± 1 kcal/mol  ([1,3] hydrogen shift)
5. CC(=O)C1=CC(=O)NC1=O.CF; barrier 92 ± 2 kcal/mol, ΔE 29 ± 1 kcal/mol  (loss of fluoromethane)
6. CC(=O)C(=C=O)C(CF)C(=N)O; barrier 100 ± 1 kcal/mol, ΔE 42 ± 1 kcal/mol
7. CC(=O)C(CCF)C(=O)N=C=O; barrier 112 ± 1 kcal/mol, ΔE 23 ± 1 kcal/mol

O=C1NC(=O)[C@@H](CF)[C@@H]1[C@@H]1CO1
1. O=C1N=C(O)[C@@H]([C@@H]2CO2)[C@@H]1CF; barrier 59 ± 1 kcal/mol, ΔE 17 ± 1 kcal/mol  ([1,3] hydrogen shift)
2. CC(=O)[C@@H]1C(=O)NC(=O)[C@H]1CF; barrier 61 ± 2 kcal/mol, ΔE -29 ± 1 kcal/mol
3. O=CC[C@@H]1C(=O)NC(=O)[C@H]1CF; barrier 64 ± 2 kcal/mol, ΔE -23 ± 1 kcal/mol
4. NC(=O)[C@H](C(=C=O)CF)[C@@H]1CO1; barrier 86 ± 1 kcal/mol, ΔE 34 ± 1 kcal/mol
5. NC(=O)[C@@H](CF)C(=C=O)[C@@H]1CO1; barrier 91 ± 1 kcal/mol, ΔE 31 ± 1 kcal/mol
6. O=C=NC(=O)[C@H](CCF)[C@@H]1CO1; barrier 112 ± 1 kcal/mol, ΔE 20 ± 1 kcal/mol

CS[C@@H]1C(=O)NC(=O)[C@@H]1[Si](C)(C)C
1. CS[C@@H]1C(=O)N=C(O)[C@@H]1[Si](C)(C)C; barrier 53 ± 1 kcal/mol, ΔE 17 ± 1 kcal/mol  ([1,3] hydrogen shift)
2. CSC(C(N)=O)C(=C=O)[Si](C)(C)C; barrier 75 ± 1 kcal/mol, ΔE 22 ± 1 kcal/mol
3. CS[C@H]1[C@@H]2C(=O)N[C@@]1(O)C[Si]2(C)C; barrier 83 ± 1 kcal/mol, ΔE 14 ± 1 kcal/mol
4. CSC(=C=O)C(C(N)=O)[Si](C)(C)C; barrier 84 ± 1 kcal/mol, ΔE 30 ± 1 kcal/mol
5. C.C=[Si](C)[C@H]1C(=O)NC(=O)[C@H]1SC; barrier 95 ± 1 kcal/mol, ΔE 53 ± 1 kcal/mol  (loss of methane)

O=C1NC(=O)[C@@H](c2cccs2)[C@H]1B(O)O
1. O=C1N=C(O)[C@@H](c2cccs2)[C@H]1B(O)O; barrier 54 ± 1 kcal/mol, ΔE 15 ± 1 kcal/mol  ([1,3] hydrogen shift)
2. O=C1NC(=O)[C@@H]2B(O)O[C@H]3C=CS[C@@H]3[C@H]12; barrier 70 ± 1 kcal/mol, ΔE 18 ± 1 kcal/mol
3. O=C1NC(O)=C(B(O)O)C1c1cccs1; barrier 79 ± 1 kcal/mol, ΔE 12 ± 1 kcal/mol  ([1,3] hydrogen shift)
4. O=C=NC(=O)C(Cc1cccs1)B(O)O; barrier 107 ± 1 kcal/mol, ΔE 21 ± 1 kcal/mol

C#CC[C@@H]1C(=O)NC(=O)[C@@H]1[SiH3]
1. C#CC[C@@H]1C(=O)N=C(O)[C@@H]1[SiH3]; barrier 54 ± 1 kcal/mol, ΔE 16 ± 1 kcal/mol  ([1,3] hydrogen shift)
2. O=C1N[C@@]2(O)C=C=C[C@H]2[C@H]1[SiH3]; barrier 83 ± 1 kcal/mol, ΔE 54 ± 1 kcal/mol
3. O=C1N[C@@H]2OC=C=C[C@H]2[C@H]1[SiH3]; barrier 92 ± 1 kcal/mol, ΔE 47 ± 1 kcal/mol
4. C#CCC(C[SiH3])C(=O)N=C=O; barrier 107 ± 1 kcal/mol, ΔE 20 ± 1 kcal/mol

CS[C@@H]1C(=O)NC(=O)[C@@H]1C(C)=O
1. CS[C@@H]1C(=O)N=C(O)[C@@H]1C(C)=O; barrier 55 ± 1 kcal/mol, ΔE 17 ± 1 kcal/mol  ([1,3] hydrogen shift)
2. CSCC(C(C)=O)C(=O)N=C=O; barrier 109 ± 1 kcal/mol, ΔE 17 ± 1 kcal/mol

CC(C)[C@@H]1C(=O)NC(=O)[C@H]1N
1. CC(C)[C@@H]1C(O)=NC(=O)[C@H]1N; barrier 54 ± 1 kcal/mol, ΔE 17 ± 1 kcal/mol  ([1,3] hydrogen shift)
2. CC(C)[C@@H]1C(=O)N=C(O)[C@H]1N; barrier 57 ± 1 kcal/mol, ΔE 17 ± 1 kcal/mol  ([1,3] hydrogen shift)
3. CC(C)/C=C(\N)C(=O)NC=O; barrier 82 ± 1 kcal/mol, ΔE 21 ± 1 kcal/mol
4. CC(C)C1=C(O)NC(=O)C1N; barrier 85 ± 1 kcal/mol, ΔE 24 ± 1 kcal/mol  ([1,3] hydrogen shift)
5. CC(C)=CC(N)C(=O)NC=O; barrier 95 ± 2 kcal/mol, ΔE 27 ± 1 kcal/mol
6. CC(C)C(CN)C(=O)N=C=O; barrier 107 ± 1 kcal/mol, ΔE 21 ± 1 kcal/mol
7. CC(C)CC(=O)NC(=O)C=N; barrier 108 ± 1 kcal/mol, ΔE 21 ± 1 kcal/mol

CO[C@@H]1C(=O)NC(=O)[C@H]1C(C)C
1. CO[C@@H]1C(O)=NC(=O)[C@H]1C(C)C; barrier 56 ± 1 kcal/mol, ΔE 18 ± 1 kcal/mol  ([1,3] hydrogen shift)
2. C=O.CC(C)C1C=C(O)NC1=O; barrier 70 ± 1 kcal/mol, ΔE 33 ± 1 kcal/mol  (loss of formaldehyde)
3. COC(C(N)=O)C(=C=O)C(C)C; barrier 89 ± 1 kcal/mol, ΔE 31 ± 1 kcal/mol
4. COC(=C=O)C(C(N)=O)C(C)C; barrier 90 ± 1 kcal/mol, ΔE 41 ± 1 kcal/mol
5. COCC(C(=O)N=C=O)C(C)C; barrier 109 ± 1 kcal/mol, ΔE 20 ± 1 kcal/mol

O=C1NC(=O)[C@H](O)[C@@H]1[N+](=O)[O-]
1. O=CC(=O)NC(=O)/C=[N+](\[O-])O; barrier 46 ± 1 kcal/mol, ΔE 22 ± 1 kcal/mol
2. O=C1N=C([O-])[C@H](O)[C@@H]1[N+](=O)O; barrier 52 ± 1 kcal/mol, ΔE 51 ± 1 kcal/mol  ([1,5] hydrogen shift)
3. O=C1NC(=O)C(O)C=[N+]([O-])O1; barrier 59 ± 1 kcal/mol, ΔE 18 ± 1 kcal/mol  ([1,3] shift of a group)
4. O=C1NC(=O)C(O)/C1=[N+](\[O-])O; barrier 60 ± 1 kcal/mol, ΔE 5 ± 1 kcal/mol  ([1,3] hydrogen shift)
5. N=C=O.O=C1O[N+]([O-])=CC1O; barrier 62 ± 1 kcal/mol, ΔE 30 ± 1 kcal/mol  (loss of isocyanic acid)
6. O=NOC(=O)NC(=O)/C=C/O; barrier 69 ± 1 kcal/mol, ΔE 8 ± 1 kcal/mol

O=C1NC(=O)[C@@H](O)[C@H]1[C@@H]1CO1
1. O=CC(=O)NC(=O)/C=C\CO; barrier 47 ± 1 kcal/mol, ΔE 7 ± 1 kcal/mol
2. O=C1N[C@@]2(O)O[C@H]2[C@H]1[C@@H]1CO1; barrier 52 ± 1 kcal/mol, ΔE 33 ± 1 kcal/mol
3. O=C1N=C(O)[C@H]([C@@H]2CO2)[C@@H]1O; barrier 54 ± 1 kcal/mol, ΔE 17 ± 1 kcal/mol
4. O=C1NC(=O)C(O)/C1=C\CO; barrier 56 ± 1 kcal/mol, ΔE -15 ± 1 kcal/mol
5. O=C1N=C(O)[C@@H](O)[C@H]1[C@@H]1CO1; barrier 60 ± 1 kcal/mol, ΔE 16 ± 1 kcal/mol  ([1,3] hydrogen shift)